Computed activation energies (electronic energies, gas phase; machine-learned potential, ±0.7 kcal/mol)

**CCCNC(C)(Br)CC**
  CCC/[NH+]=C(/C)CC.[Br-]   barrier 12.1 kcal/mol  (dissociation)
  CC.CCC/N=C(/C)Br   barrier 102.4 kcal/mol  (loss of ethane)